Calculated reactions, lowest barriers found (electronic energies, gas phase; products apart; closed-shell steps only)

**C[Si](C)(C)c1ccon1**
* C[Si](C)(C)N=C=CC=O, energy change -22 ± 1 kcal/mol, barrier 32 ± 1 kcal/mol

**FC(F)(F)c1ccon1**
* O=CC=C=NC(F)(F)F, energy change 0 ± 1 kcal/mol, barrier 79 ± 1 kcal/mol

**FC(F)(F)Oc1ccon1**
* O=CC1N=C1OC(F)(F)F, energy change 17 ± 1 kcal/mol, barrier 58 ± 2 kcal/mol  ([1,3] shift of a group)
* O=c1ccon1C(F)(F)F, energy change 4 ± 1 kcal/mol, barrier 79 ± 1 kcal/mol  ([1,3] shift of a group)
* Fc1ccon1.O=C(F)F, energy change 10 ± 1 kcal/mol, barrier 80 ± 1 kcal/mol
* FC(F)(F)OC1=C=CON1, energy change 57 ± 1 kcal/mol, barrier 110 ± 1 kcal/mol

**CC(=O)Cc1ccon1**
* C/C(O)=C\c1ccon1, energy change 8 ± 1 kcal/mol, barrier 63 ± 1 kcal/mol  ([1,3] hydrogen shift)
* C=C1C=CON1.C=C=O, energy change 58 ± 1 kcal/mol, barrier 66 ± 1 kcal/mol  (loss of ketene)
* C/C(O)=C/c1ccon1, energy change 7 ± 1 kcal/mol, barrier 68 ± 1 kcal/mol  ([1,3] hydrogen shift)
* CC(=O)C1N/C1=C\C=O, energy change 18 ± 1 kcal/mol, barrier 68 ± 1 kcal/mol
* C=C(O)Cc1ccon1, energy change 11 ± 1 kcal/mol, barrier 70 ± 1 kcal/mol  ([1,3] hydrogen shift)
* C.O=C=Cc1ccon1, energy change 25 ± 1 kcal/mol, barrier 85 ± 1 kcal/mol  (loss of methane)
* C=C=O.Cc1ccon1, energy change 27 ± 1 kcal/mol, barrier 91 ± 1 kcal/mol  (loss of ketene)
* C=C1CC2=NOC(C2)O1, energy change 59 ± 1 kcal/mol, barrier 91 ± 1 kcal/mol
* CC(=O)CC(=N)C=C=O, energy change -8 ± 1 kcal/mol, barrier 93 ± 1 kcal/mol
* CC(=O)C1N=C1CC=O, energy change 17 ± 1 kcal/mol, barrier 105 ± 1 kcal/mol

**O=[N+]([O-])c1ccon1**
* O=CC1N=C1[N+](=O)[O-], energy change 25 ± 1 kcal/mol, barrier 55 ± 2 kcal/mol  ([1,3] shift of a group)
* O=NOc1ccon1, energy change -5 ± 1 kcal/mol, barrier 61 ± 1 kcal/mol  ([1,2] shift of a group)
* O=[N+]=c1ccon1[O-], energy change 29 ± 1 kcal/mol, barrier 87 ± 1 kcal/mol  ([1,3] shift of a group)
* O=CC=C(N=O)N=O, energy change 33 ± 1 kcal/mol, barrier 139 ± 2 kcal/mol

**CC(=O)c1ccon1**
* CC(=O)N=C=CC=O, energy change -1 ± 1 kcal/mol, barrier 55 ± 2 kcal/mol
* C=C(O)c1ccon1, energy change 9 ± 1 kcal/mol, barrier 73 ± 1 kcal/mol  ([1,3] hydrogen shift)
* C=C=O.c1cnoc1, energy change 31 ± 1 kcal/mol, barrier 90 ± 1 kcal/mol  (loss of ketene)
* CC(=O)C1=C=CON1, energy change 59 ± 1 kcal/mol, barrier 115 ± 1 kcal/mol

**Nc1ccon1**
* NC1=NC1C=O, energy change 11 ± 1 kcal/mol, barrier 55 ± 2 kcal/mol  ([1,3] shift of a group)
* N=c1cco[nH]1, energy change 20 ± 1 kcal/mol, barrier 65 ± 1 kcal/mol  ([1,3] hydrogen shift)
* NC1=C=CON1, energy change 56 ± 1 kcal/mol, barrier 107 ± 1 kcal/mol